Calculated barriers (gas phase, no zero-point energy; relative to separate molecules; closed-shell steps only; from a machine-learned potential)

reactant: Br[C@]12C[C@H]1C([CH3:1])=C2N=[O:2]
product: Br[C@]12C[C@H]1C(=[CH2:1])/C2=N\[OH:2]
bonds: broken C1–H3; formed O2–H3
barrier: 100 ± 3 kJ/mol

reactant: CC1=C(N=O)[C@@:1]2(Br)C[C@@H:2]12
product: CC1=[CH:2]C[C:1](Br)=C1N=O
bonds: broken C1–C2
barrier: 107 ± 9 kJ/mol

reactant: CC1=[C:1](N=O)[C@@:2]2(Br)[CH2:3][C@@H:4]12
product: C/C([C:1]#[N+][O-])=[CH:4]/[C:2](Br)=[CH2:3]
bonds: broken C1–C2, C3–C4
barrier: 109 ± 9 kJ/mol

reactant: C[C:1]1=C(N=O)[C@@:2]2(Br)[CH2:3][C@@H:4]12
product: C[CH:1]1C(N=O)=[C:2](Br)[C:4]1=[CH2:3]
bonds: broken C2–C3, C4–H5; formed C1–H5
barrier: 261 ± 9 kJ/mol

reactant: O=NC1=C([CH3:1])[C@@H:3]2C[C@:2]12Br
product: O=NC1=[C:2](Br)C[CH2:3]C1=[CH2:1]
bonds: broken C1–H4, C2–C3; formed C3–H4
barrier: 279 ± 3 kJ/mol

reactant: C1N=C1C(=[CH2:1])[SH:2].Cl[C:3]1=[N:4]CNC1
product: Cl[C:3]1([CH2:1]C(C2=NC2)=[S:2])CNC[NH:4]1
bonds: broken S2–H5; formed C1–C3, H5–N4
barrier: 74 ± 4 kJ/mol

reactant: ClC1=N[CH2:3]N[CH2:4]1.SC(C1=[N:2]C1)=[CH2:1]
product: Clc1n[cH:3][nH][cH:4]1.S/C(=C1/C[NH:2]1)[CH3:1]
bonds: broken C3–H5, C4–H6; formed C1–H6, N2–H5
barrier: 131 ± 4 kJ/mol

reactant: C1NO[C@@H]2C[C@H:3]12.OC(N=[S:2])=[S:1]
product: O/C(=N/[S:2][C@@:3]12CNO[C@@H]1C2)[SH:1]
bonds: broken C3–H4; formed S1–H4, S2–C3
barrier: 38 ± 9 kJ/mol

reactant: C1[C@H]2ON[CH2:3][C@@H]12.OC(N=[S:2])=[S:1]
product: O/C(=N/[SH:2])[S:1][C@H:3]1NO[C@@H]2C[C@@H]21
bonds: broken C3–H4; formed S1–C3, S2–H4
barrier: 58 ± 9 kJ/mol

reactant: C1NO[C@@H]2C[C@H:3]12.OC(N=[S:2])=[S:1]
product: O/C(=N/[SH:2])[S:1][C@@:3]12CNO[C@@H]1C2
bonds: broken C3–H4; formed S1–C3, S2–H4
barrier: 129 ± 9 kJ/mol

reactant: CC1C(N)=C(Br)[NH:1][C:2]2=C1[CH2:3]2
product: CC1C(N)=C(Br)[N:1]=[CH:2]C1=[CH2:3]
bonds: broken N1–H4, C2–C3; formed C2–H4
barrier: 239 ± 3 kJ/mol

reactant: CC1C2=C(C2)[NH:2][C:1](Br)=C1N
product: C[C@H]1C(=[NH2+])[C@@H:1](Br)[N-:2]C2=C1C2
bonds: broken N2–H3; formed C1–H3
barrier: 285 ± 3 kJ/mol

reactant: CC1C2=C(NC(Br)=[C:1]1N)[CH2:2]2
product: C[C@@H]1C2=[CH:2][C-]2[NH+]=C(Br)[C@@H:1]1N
bonds: broken C2–H3; formed C1–H3
barrier: 341 ± 9 kJ/mol

reactant: CC1C([NH2:1])=C(Br)NC2=[C:2]1C2
product: C[C@H]1C(=[NH:1])[C-](Br)[NH+]=C2C[C@H:2]21
bonds: broken N1–H3; formed C2–H3
barrier: 352 ± 3 kJ/mol

reactant: C1CC1C(N=[CH2:1])=[CH2:2]
product: C1CC1C1=N[CH2:1][CH2:2]1
bonds: formed C1–C2
barrier: 152 ± 2 kJ/mol

reactant: C=NC(=[CH2:1])[CH:2]1[CH2:3][CH2:4]1
product: C=N/C([CH3:1])=[CH:2]/[CH:3]=[CH2:4]
bonds: broken C2–C4, C3–H5; formed C1–H5
barrier: 267 ± 9 kJ/mol

reactant: C1C[CH:3]1C(N=[CH2:1])=[CH2:2]
product: C1C[C:3]12/C(=N\[CH3:1])[CH2:2]2
bonds: broken C3–H4; formed C1–H4, C2–C3
barrier: 314 ± 9 kJ/mol

reactant: C=[C:2](N=[CH2:1])[CH:3]1C[CH2:4]1
product: C1[CH:3]=[CH:4]1.C=[C:2]=N[CH3:1]
bonds: broken C2–C3, C4–H5; formed C1–H5
barrier: 328 ± 2 kJ/mol

reactant: C1[C@H]2C([OH:3])=[N:4][C@@H]12.N=C(CN)[C:2]#[N:1]
product: N=C(CN)[C:2](=[NH:1])[N:4]1C(=[O:3])[C@@H]2C[C@@H]21
bonds: broken O3–H5; formed N1–H5, C2–N4
barrier: 29 ± 4 kJ/mol

reactant: N#C[C:1](CN)=[NH:2].OC1=N[C@H:3]2C[C@@H:4]12
product: N#C[C@:1](CN)([NH2:2])[C@H:4]1C[C:3]N=C1O
bonds: broken C3–C4, C3–H5; formed C1–C4, N2–H5
barrier: 243 ± 4 kJ/mol

reactant: N=C(CN)[C:2]#[N:1].OC1=[N:3][C@H]2C[C@@H:4]12
product: N=C(CN)[C:2](=[NH:1])[N:3]1C(O)=[C:4]2CC12
bonds: broken C4–H5; formed N1–H5, C2–N3
barrier: 298 ± 4 kJ/mol